Isomers, calculated energies in kcal/mol (gas phase, electronic energies; best shapes found; machine-learned potential, ±0.8 kcal/mol)

NCc1cc[nH]c(=O)c1 < NCc1ccnc(O)c1 < NCC1C=CNC1=C=O
0.0, 0.1, 50.8

CC(Br)C1=CN(C(=O)Br)CC1 < C/C=C(\C=N\C(=O)Br)C(C)Br < C=C[C@@H](/C=N/C(=O)Br)[C@H](C)Br < C[C@@H](Br)C1=CCN2[C@@H]1[C@]2(O)Br
0.0, 18.5, 23.9, 40.3